Loss of methanol, calculated barrier and reaction energy (gas phase, no zero-point energy; products apart; closed-shell steps only; ±0.7 kcal/mol)

barrier, reaction energy in kcal/mol
CON(C)C(N)OC(=O)Cl → C=NC(N)OC(=O)Cl.CO: 61, -15
CON(C)C(N)OC(=O)Cl → C/N=C(\N)OC(=O)Cl.CO: 67, -20
C#CC(CC)COC → C#CC(=C)CC.CO: 69, 14
COCC1=C(P)C1 → C=C1CC1=P.CO: 48, 9
COC1(CS)OCCS1 → CO.S/C=C1/OCCS1: 63, 21
C=C(CC)C(O)(C#N)OC → C=C(CC)C(=O)C#N.CO: 45, 9